[1,3] hydrogen shift, calculated barrier and reaction energy (gas phase, electronic energies; closed-shell steps only; from a machine-learned potential)

(barrier, reaction energy; kJ/mol)
- N/C=C/N(C[SiH3])CCl → N=CCN(C[SiH3])CCl: 268 ± 2, 0 ± 2
- CC1(C)S[C@@H]2CN1[C@H]2N → CC1(C)S[C-]2CN1C2[NH3+]: 334 ± 3, 290 ± 3
- C=C=C(S)C(N)C=C → C=CC(=S)C(N)C=C: 205 ± 2, -66 ± 2
- C=C=CC(N)S → C=C=CC([NH3+])[S-]: 130 ± 2, 88 ± 2
- CC(=O)C(C)/C=C/C=O → CC(=O)C(C)C=C=CO: 299 ± 2, 101 ± 2
- CC(=O)Cc1ccc(OC(C)=O)s1 → CC(=O)Oc1ccc(/C=C(\C)O)s1: 266 ± 4, 32 ± 4
- S[SiH]1NC1(S)S → [S-][SiH]1[NH2+]C1(S)S: 104 ± 2, -39 ± 2
- C/[O+]=C(\O)COC(F)(F)F → C=[O+]C(O)COC(F)(F)F: 310 ± 3, 101 ± 3
- CC1PCSCC1=O → CC1=C(O)CSCP1: 313 ± 2, 49 ± 2
- CNOCC(=O)O → CNOC=C(O)O: 327 ± 2, 107 ± 2